Calculated relative energies of isomers, kJ/mol (electronic energies, gas phase; best shapes found; ±3 kJ/mol)

C=CC1=C(OC=O)CN1 < O=COC12CC=C1NC2 < O=COC1CC2=C1NC2 < O[C@H]1O[C@@]23CN=C2[C@@H]1C3
0, 137, 172, 229